Lowest calculated barriers found (gas phase, no zero-point energy; products apart; from a machine-learned potential)

{"reactant": "C=CC([O-])(C=C)Cc1ccccc1", "reactions_kj_mol": [{"product": "[CH-]=CC(O)(C=C)Cc1ccccc1", "barrier": 98, "reaction_energy": 89, "error": 2, "type": "[1,4] hydrogen shift"}, {"product": "C=CC(O)(C=C)[CH-]c1ccccc1", "barrier": 146, "reaction_energy": 46, "error": 2, "type": "[1,3] hydrogen shift"}, {"product": "C=[C-]C(O)(C=C)Cc1ccccc1", "barrier": 167, "reaction_energy": 106, "error": 2, "type": "[1,3] hydrogen shift"}, {"product": "C=C[C@@]1([O-])CC2=C[C@H]3C=C[C@@H]2[C@@H]1C3", "barrier": 227, "reaction_energy": 112, "error": 2}, {"product": "C=CC(O)(C=C)Cc1c[c-]ccc1", "barrier": 304, "reaction_energy": 132, "error": 3, "type": "hydrogen shift"}]}


{"reactant": "C=CC([O-])(C=C)CC(=O)O", "reactions_kj_mol": [{"product": "[CH-]=CC(O)(C=C)CC(=O)O", "barrier": 97, "reaction_energy": 89, "error": 2, "type": "[1,4] hydrogen shift"}, {"product": "C=CC(O)(C=C)/C=C(/[O-])O", "barrier": 119, "reaction_energy": -12, "error": 2, "type": "[1,3] hydrogen shift"}, {"product": "C=[C-]C(O)(C=C)CC(=O)O", "barrier": 161, "reaction_energy": 96, "error": 2, "type": "[1,3] hydrogen shift"}]}


{"reactant": "C#CC([O-])(C=C)C=C", "reactions_kj_mol": [{"product": "C#CC(O)(C=[CH-])C=C", "barrier": 87, "reaction_energy": 83, "error": 1, "type": "[1,4] hydrogen shift"}, {"product": "[CH-]=C=C(C=C)OC=C", "barrier": 139, "reaction_energy": 20, "error": 2, "type": "[1,2] shift of a group"}, {"product": "C#CC(O)([C-]=C)C=C", "barrier": 156, "reaction_energy": 95, "error": 1, "type": "[1,3] hydrogen shift"}, {"product": "C=CC1(C=C)[C-]=CO1", "barrier": 187, "reaction_energy": 93, "error": 1, "type": "ring closure (ring of 4)"}, {"product": "[C-]#CC(O)(C=C)C=C", "barrier": 191, "reaction_energy": 19, "error": 1}]}


{"reactant": "CS(=O)(=O)OCC(O)CN", "reactions_kj_mol": [{"product": "CS1(=O)(O)OCC(CN)O1", "barrier": 205, "reaction_energy": 174, "error": 3}, {"product": "C=S(=O)(O)OCC(O)CN", "barrier": 294, "reaction_energy": 206, "error": 3, "type": "[1,3] hydrogen shift"}, {"product": "CS(=O)(=O)OC/C=C/N.O", "barrier": 316, "reaction_energy": 41, "error": 3, "type": "loss of water"}, {"product": "CS(=O)(=O)O/C=C/CN.O", "barrier": 316, "reaction_energy": 71, "error": 3, "type": "loss of water"}, {"product": "C[NH2+]CC(O)COS(=O)[O-]", "barrier": 345, "reaction_energy": 22, "error": 3, "type": "[1,6] shift of a group"}, {"product": "CS(=O)O.NCC(O)C=O", "barrier": 356, "reaction_energy": 94, "error": 3}, {"product": "C=N.CS(=O)(=O)OCCO", "barrier": 446, "reaction_energy": 102, "error": 3}]}


{"reactant": "COP(=O)(CC(O)CCl)OC", "reactions_kj_mol": [{"product": "COP1(O)(OC)CC(CCl)O1", "barrier": 144, "reaction_energy": 83, "error": 3}, {"product": "COP(=O)(/C=C/CCl)OC.O", "barrier": 283, "reaction_energy": 79, "error": 3, "type": "loss of water"}, {"product": "COP(O)(=CC(O)CCl)OC", "barrier": 294, "reaction_energy": 167, "error": 3, "type": "[1,3] hydrogen shift"}, {"product": "COC(CCl)CP(=O)(O)OC", "barrier": 312, "reaction_energy": 5, "error": 4}, {"product": "COP(=O)(C/C=C\\Cl)OC.O", "barrier": 312, "reaction_energy": 73, "error": 3, "type": "loss of water"}, {"product": "COP(C)(=O)OC.O=CCCl", "barrier": 372, "reaction_energy": 78, "error": 3}]}


{"reactant": "CCC(O)CN=[N+]=[N-]", "reactions_kj_mol": [{"product": "CCC(O)C=N.N#N", "barrier": 183, "reaction_energy": -220, "error": 9, "type": "loss of nitrogen"}, {"product": "C=NC(O)CC.N#N", "barrier": 192, "reaction_energy": -193, "error": 9, "type": "loss of nitrogen"}, {"product": "C=C(O)CC.[N-]=[N+]=N", "barrier": 205, "reaction_energy": 60, "error": 2}, {"product": "CCC(O)/C=N/N=N", "barrier": 261, "reaction_energy": 47, "error": 2, "type": "[1,4] hydrogen shift"}, {"product": "CCC(O)/C=N\\N=N", "barrier": 283, "reaction_energy": 63, "error": 2, "type": "[1,4] hydrogen shift"}]}


{"reactant": "[N-]=[N+]=NC(=O)CC(O)CC(=O)O", "reactions_kj_mol": [{"product": "N#N.O=C=NCC(O)CC(=O)O", "barrier": 126, "reaction_energy": -215, "error": 4, "type": "loss of nitrogen"}, {"product": "CC(=O)O.[N-]=[N+]=NC(=O)CC=O", "barrier": 386, "reaction_energy": 72, "error": 4, "type": "loss of acetic acid"}, {"product": "CC(=O)N=[N+]=[N-].O=CCC(=O)O", "barrier": 387, "reaction_energy": 72, "error": 4}]}


{"reactant": "[N-]=[N+]=CCC(O)CC(=O)O", "reactions_kj_mol": [{"product": "O=C(O)CC(O)CC1N=N1", "barrier": 202, "reaction_energy": 31, "error": 9, "type": "ring closure (ring of 3)"}, {"product": "O=C(O)[C@@H]1NN=CC[C@H]1O", "barrier": 222, "reaction_energy": -70, "error": 3}]}